[R]C1C=CCC1 with hydroxyborane (addition): computed barriers for 5 substituents R (gas phase, electronic energies; relative to separate molecules; closed-shell steps only; lowest routes found; ±0.03 eV)

R = cyanomethyl: BO.N#CCC1C=CCC1 → BO[C@@H]1CCC[C@@H]1CC#N

| R | barrier (eV) | reaction energy (eV) |
|---|---|---|
| trimethylsilyl | 2.09 | -0.60 |
| vinyl | 2.13 | -0.64 |
| cyanomethyl | 2.15 | -0.65 |
| formyl | 2.19 | -0.58 |
| dimethylphosphino | 2.46 | -0.61 |